Loss of ethane, calculated barrier and reaction energy (electronic energies, gas phase; products apart; closed-shell steps only)

(barrier, reaction energy; kcal/mol)
- C=C(C)/C(S)=N/C(=C=S)CC → C=C(C)C(=S)N=C=C=S.CC: 71 ± 2, +40 ± 2
- C=C(C)OC(C)(N)CC → C=C(C)OC(C)=N.CC: 105 ± 1, +11 ± 1
- CCCNC(C)(Br)CC → CC.CCC/N=C(/C)Br: 102 ± 1, +17 ± 1
- CCCC(S)CC → CC.CCCC=S: 79 ± 1, +22 ± 1
- CC[C@]1(N)C(=O)C[C@H](C)[C@@H]1N → CC.C[C@H]1CC(=O)C(=N)[C@H]1N: 104 ± 1, +17 ± 1